Addition, calculated reaction energy (gas phase, no zero-point energy; relative to separate molecules; closed-shell steps only; machine-learned potential, ±3 kJ/mol)

reaction energy in kJ/mol
BC.C#C/C=C/[N+](=O)[O-] → C#CC/C=[N+](/[O-])OBC: -206
Br.CP(C)/C=C/[N+](=O)[O-] → CP(C)C(Br)/C=[N+](/[O-])O: -27
CO/C=C/[N+](=O)[O-].[SiH4] → CO/C=C/N(O)O[SiH3]: -116
C/C(C=N)=C\F.C1=NCNON1 → C[C@@H](C=N)[C@@H](F)N1C=NONC1: -111
CN.O=[N+]([O-])/C=C\C1CCC1 → CN[N+]([O-])(O)/C=C\C1CCC1: 102
NC#CN=C=O.N[C@@H](F)[C@@H]1NO1 → N[C@](F)(/C([O-])=N/C=C=[NH2+])[C@@H]1NO1: -15